Hydrogen transfer between molecules: 5 computed examples (electronic energies, gas phase; relative to separate molecules; closed-shell steps only; machine-learned potential)

barrier in kJ/mol
C=NC(C)CN.S=C1C/C1=C/Br>>C=[NH+]C(C)CN.[S-]C1=CC/1=C/Br  97 ± 4
CC1CCSC1.S=C/C(Br)=C\Cl>>CC1C=[S+]CC1.[S-]/C=C(/Br)CCl  123 ± 9
C/N=N\S.C=N/C=C\C#N>>C/N=N\[S-].C=[N+]=CCC#N  163 ± 9
C/C=N/NCF.O=Cc1cnc[nH]1>>C=C/N=[NH+]\CF.[O-]/C=C1\C=NCN1  255 ± 9
C/C(=C\N)N=O.CN1CC1(O)F>>C/C(=C\N)[N-]O.C[N+]1=CC1(O)F  255 ± 9